Lowest calculated barriers found (electronic energies, gas phase; reactants and products apart; closed-shell steps only; from a machine-learned potential)

C=N/N=C(/C)C1=CCC1

| product | barrier (kcal/mol) | reaction energy (kcal/mol) | kind |
|---|---|---|---|
| C=CC(=C)/C(C)=N/N=C | 36.5 ± 0.6 | -5.2 ± 0.6 | ring opening |
| C=NNC(=C)C1=CCC1 | 65.8 ± 0.6 | 8.6 ± 0.7 | [1,3] hydrogen shift |
| CC1=C=CCCC/N=N\1 | 68.7 ± 0.7 | 12.4 ± 0.6 | [1,5] shift of a group |

---

C[Si@H]1N=C[C@@](C)(N)N1

| product | barrier (kcal/mol) | reaction energy (kcal/mol) | kind |
|---|---|---|---|
| CC1=N[SiH](C)N=C1.N | 53.3 ± 0.6 | 16.9 ± 0.6 | loss of ammonia |
| CC(=N)/C=N\[SiH](C)N | 57.2 ± 0.6 | 6.8 ± 0.6 |  |
| C=C(N)/C=N\[SiH](C)N | 66.5 ± 0.6 | 7.5 ± 0.6 |  |
| C[Si@H]1N=[C-][C@@](C)([NH3+])N1 | 68.2 ± 0.6 | 65.9 ± 0.6 | [1,3] hydrogen shift |
| C=N[SiH](C)/N=C(/C)N | 71.4 ± 0.6 | 4.5 ± 0.6 |  |
| C.C[si]1ncc(N)[nH]1 | 75.3 ± 0.6 | 31.4 ± 0.6 | loss of methane |

---

C#CP(C)C=N.NC(O)S

| product | barrier (kcal/mol) | reaction energy (kcal/mol) | kind |
|---|---|---|---|
| CP(#CCSC(N)O)C=N | 47.7 ± 2.1 | 16.8 ± 0.7 | addition |
| C=C(SC(N)O)P(C)C=N | 63.9 ± 2.1 | -34.3 ± 0.7 | addition |
| C=C=P(C)(C=N)NC(O)S | 67.7 ± 2.1 | 2.4 ± 0.7 | addition |

---

C=CC(=S)C(C)/N=C/C=O

| product | barrier (kcal/mol) | reaction energy (kcal/mol) | kind |
|---|---|---|---|
| C=C/C(S)=C\C.N#CC=O | 40.5 ± 0.7 | 12.3 ± 0.7 |  |
| C=C[C@H]1S[C@@H](C=O)N=C1C | 45.9 ± 0.7 | -20.1 ± 0.7 |  |
| C/C=N\C(C=O)CC=C=S | 47.8 ± 0.8 | 6.2 ± 0.7 | [3,3] sigmatropic shift |
| C/C=C1/SC1(C)/N=C/C=O | 57.2 ± 2.1 | 2.7 ± 0.7 |  |
| C=CC(=S)C(C)N=C=CO | 73.9 ± 0.7 | 23.8 ± 0.7 | [1,3] hydrogen shift |

---

CO[C@H]1C[C@](C)(S)CCN1

| product | barrier (kcal/mol) | reaction energy (kcal/mol) | kind |
|---|---|---|---|
| CC1(S)CC=NCC1.CO | 54.6 ± 0.7 | 14.7 ± 0.7 | loss of methanol |
| CO[C@H]1C[C@](C)(S)[CH-]C[NH2+]1 | 71.7 ± 0.7 | 64.0 ± 0.7 | hydrogen shift |
| CNCCC(C)(S)CC=O | 72.0 ± 0.7 | 9.1 ± 0.7 |  |
| C=C1CCNC(OC)C1.S | 75.9 ± 0.7 | 21.1 ± 0.7 | loss of hydrogen sulfide |
| CCNC(CC(C)=S)OC | 78.1 ± 0.7 | 15.1 ± 0.7 |  |
| COC(C)NCCC(C)=S | 84.5 ± 0.7 | 15.0 ± 0.7 |  |
| C.COC1CC(=S)CCN1 | 90.1 ± 2.1 | 18.6 ± 0.7 | loss of methane |

---

CC[C@H](C)[C@]1(C)OC1=O

| product | barrier (kcal/mol) | reaction energy (kcal/mol) | kind |
|---|---|---|---|
| CCC(C)C(C)=O.[C-]#[O+] | 29.1 ± 0.4 | -13.0 ± 0.4 | retro-[2+1] cycloaddition |
| C=C(C(=O)O)C(C)CC | 40.4 ± 0.4 | -22.2 ± 0.4 |  |
| C/C=C(/C)C(=O)OCC | 68.0 ± 0.4 | -15.2 ± 0.4 |  |

---

C/C=C(/NN)N(C=O)CC

| product | barrier (kcal/mol) | reaction energy (kcal/mol) | kind |
|---|---|---|---|
| C=C.CC/C(=N/C=O)NN | 57.4 ± 0.7 | 21.5 ± 0.7 | loss of ethylene |
| C=C.CC/C(=N\C=O)NN | 60.9 ± 0.7 | 16.6 ± 0.7 | loss of ethylene |
| CC/C(=N/N)N(C=O)CC | 61.2 ± 0.7 | -9.9 ± 0.7 | [1,3] hydrogen shift |
| CCN1C(=N)[C@H](C)O[C@H]1N | 72.4 ± 0.7 | -27.9 ± 0.7 |  |

---

C/C=C(/N)C1=C(O)CC1=O

| product | barrier (kcal/mol) | reaction energy (kcal/mol) | kind |
|---|---|---|---|
| CCC(N)=C1C(=O)CC1=O | 20.9 ± 0.7 | -16.4 ± 0.7 | [1,5] hydrogen shift |
| C=C(O)C(=C=O)/C(N)=C\C | 30.0 ± 0.7 | 9.8 ± 0.7 | ring opening |
| CC=C=C1C(=O)CC1=O.N | 37.6 ± 0.7 | 30.7 ± 0.7 | loss of ammonia |
| C=C/C(N)=C1/C(=O)CC1O | 47.4 ± 0.7 | 4.5 ± 0.7 | [1,5] hydrogen shift |
| CCC(=N)C1=C(O)CC1=O | 68.4 ± 0.7 | -7.3 ± 0.7 | [1,3] hydrogen shift |
| CC/C(N)=C1\C(=O)C=C1O | 83.3 ± 0.7 | 4.8 ± 0.7 | [1,5] hydrogen shift |
| C/C=C(/N)C1=C(O)C=C1O | 92.4 ± 0.7 | 50.2 ± 0.7 | [1,5] hydrogen shift |

---

CC1NC=CC=C1N

| product | barrier (kcal/mol) | reaction energy (kcal/mol) | kind |
|---|---|---|---|
| C[C@H]1N=CC=C[C@@H]1N | 48.0 ± 0.6 | 5.0 ± 0.6 | [1,5] hydrogen shift |
| C[C@H]1N=CC=C[C@H]1N | 50.3 ± 0.6 | 5.3 ± 0.6 | [1,5] hydrogen shift |
| CC1=C(N)C=CCN1 | 52.4 ± 0.6 | 5.1 ± 0.6 | [1,5] hydrogen shift |
| C[C-]1[NH+]=CCC=C1N | 52.7 ± 0.7 | 25.5 ± 0.6 | hydrogen shift |
| CC1C=CC(N)=CN1 | 65.3 ± 2.1 | 5.6 ± 0.6 | [1,5] shift of a group |
| N[C@]12C=CCN[C@H]1C2 | 65.6 ± 0.6 | 22.3 ± 0.6 |  |
| CC1NCC=CC1=N | 69.8 ± 0.6 | 2.6 ± 0.6 | [1,5] hydrogen shift |
| C=C/C(N)=C\C=C/N | 71.0 ± 0.6 | 13.7 ± 0.6 |  |

---

COC1NN1

| product | barrier (kcal/mol) | reaction energy (kcal/mol) | kind |
|---|---|---|---|
| CO/C=[NH+]/[NH-] | 41.5 ± 0.4 | 17.0 ± 0.4 | ring opening |
| C=O.N=CN | 56.8 ± 0.3 | -28.4 ± 0.3 | loss of formaldehyde |
| C1=NN1.CO | 69.0 ± 0.4 | 34.0 ± 0.3 | loss of methanol |
| CO/C=N/N | 81.5 ± 2.0 | -17.3 ± 0.3 |  |

---

COC/[O+]=C(C)\C=C\c1ccc(Cl)cc1

| product | barrier (kcal/mol) | reaction energy (kcal/mol) | kind |
|---|---|---|---|
| C=[O+]CO/C(C)=C/C=C1/C=CC(Cl)=CC1 | 69.8 ± 1.1 | 60.0 ± 1.1 | hydrogen shift |

---

N#CC(C(N)=O)=C1OCCO1

| product | barrier (kcal/mol) | reaction energy (kcal/mol) | kind |
|---|---|---|---|
| N#CC(C(=N)O)=C1OCCO1 | 45.9 ± 0.8 | 13.2 ± 0.8 | [1,3] hydrogen shift |
| N#CC=C1OCCO1.N=C=O | 69.0 ± 0.8 | 17.8 ± 0.8 | loss of isocyanic acid |
| N#CC1(C(N)=O)CCOC1=O | 85.4 ± 2.1 | -22.9 ± 0.8 | [1,3] shift of a group |